Easiest reactions found, calculated (electronic energies, gas phase; reactants and products apart; ±0.6 kcal/mol)

# C=C(O)SOC.S[C@@]12CO[C@@H]1C2

| product | reaction energy (kcal/mol) | barrier (kcal/mol) |
|---|---|---|
| COS[C@](C)(O)S[C@@]12CO[C@@H]1C2 | -22 | 34 |
| C=C(O[C@@H]1C[C@]1(S)CO)SOC | -29 | 59 |
| COS[C@@H](O)CS[C@@]12CO[C@@H]1C2 | -19 | 63 |

* * *

# C/C=C/C(N)([SiH3])OCC

| product | reaction energy (kcal/mol) | barrier (kcal/mol) |
|---|---|---|
| CC/C=C(\N)[SiH3].CC=O | 2 | 42 |
| C/C=C/C(=N)[SiH3].CCO | 12 | 50 |
| CCOC(=[NH2+])C([SiH2-])CC | 19 | 56 |

* * *

# C=C(Cl)/C(C)=C(/C)OC

| product | reaction energy (kcal/mol) | barrier (kcal/mol) |
|---|---|---|
| CC/C(Cl)=C(/C)C(C)=O | -27 | 51 |
| C=C=C(C)C(=C)Cl.CO | 28 | 76 |

* * *

# CO[C@@](N)(S)[C@@H](C)S

| product | reaction energy (kcal/mol) | barrier (kcal/mol) |
|---|---|---|
| CO[C@@]([NH3+])([S-])[C@@H](C)S | 14 | 32 |
| CC(S)C(N)=S.CO | 1 | 35 |
| CC(S)C(=N)S.CO | 12 | 52 |